Calculated relative energies of isomers, kcal/mol (gas phase, electronic energies; best shapes found)

isomer,energy
C=C(C)C(=O)OC,0
COC1=C(C)CO1,44 ± 1
COC1=[O+][CH-]C1C,91 ± 1

isomer,energy
CP(Br)CN=C=O,0
CP(CBr)N=C=O,1 ± 1
CP(CBr)OC#N,24 ± 1
C/P=N\C(=O)CBr,25 ± 1
CP1CN1C(=O)Br,25 ± 1

isomer,energy
CC(CP)B(S)S,0
CC(P)(BS)CS,24 ± 1
CC(S)(BS)CP,26 ± 1

isomer,energy
O=C(F)COc1ccccc1,0
O/C(F)=C/Oc1ccccc1,25 ± 1
C=C(F)OC1C=CC=CC1=O,42 ± 1
F[C@]12COC3=C[C@H](C=C[C@H]31)O2,69 ± 1

isomer,energy
O=C(F)CC=S,0
C=C(F)SC=O,16 ± 1
C=C(F)OC=S,25 ± 1

isomer,energy
O=C1CCCNC1F,0
OC1=CCCNC1F,9 ± 1
O=CCCC/N=C/F,17 ± 1
C=NC(F)C(=O)CC,19 ± 1
O[C@]12CCCN1[C@@H]2F,27 ± 1
C=CCNC(F)C=O,28 ± 1

isomer,energy
C/C(O)=C\C1=C(N=S)C(=O)S1,0
C/C(O)=C\C(=S)C(=C=O)N=S,15 ± 2
CC1(O)C=C(C(=C=O)N=S)S1,20 ± 2

isomer,energy
CC/C(PC)=C(\C)S,0
CC/C(P)=C(\C)SC,5 ± 1
CCC(=P)C(C)SC,6 ± 1

isomer,energy
BOC(=O)C(C)(N)CC,0
BOCCC(C)(N)C=O,17 ± 1
BOCC[C@]1(C)N[C@H]1O,35 ± 1

isomer,energy
CN1C(=S)CC=C1N,0
CN1C(=[NH2+])CC=C1[S-],15 ± 1
CN1C(=[NH2+])C=CC1[S-],20 ± 1
CN1C(=N)[C@H]2C[C@]21S,43 ± 1